Calculated reactions, lowest barriers found (electronic energies, gas phase; from a machine-learned potential)

# C[C@@H](N)[C@@H]1ON1C

| product | barrier (kcal/mol) | reaction energy (kcal/mol) | kind |
|---|---|---|---|
| CNC(=O)C(C)N | 39.6 ± 2.1 | -67.6 ± 0.5 |  |
| C=N[C@@H](O)[C@@H](C)N | 48.0 ± 0.5 | -43.5 ± 0.5 |  |
| C/C(N)=C\N(C)O | 69.3 ± 0.5 | -6.1 ± 0.5 |  |